Isomers by computed energy, kJ/mol (electronic energies, gas phase; best shapes found; machine-learned potential, ±3 kJ/mol)

CCCC/N=C1/CNC=C1C < CCCCN=C=C(C)/C=N\C < CCCC/N=C1\C(C)=CN1C
0, 108, 119